Loss of bromide: 5 computed examples (gas phase, electronic energies; relative to the pair in contact; products in contact; closed-shell steps only; machine-learned potential, ±0.5 kcal/mol)

(barrier, reaction energy; kcal/mol)
BrC1CN1.C[O-]>>CO.[Br-].[C]1CN1  1  -23
BrC1CN1.[F-]>>F.[Br-].[C]1CN1  6  -14
BrC1CN1.[Cl-]>>C1=NC1.Cl.[Br-]  18  14
BrC1CN1.[F-]>>C=C=N.F.[Br-]  36  -56
BrC1CN1.[Cl-]>>C1=C[NH2+]1.[Br-].[Cl-]  57  28